[R]CN=C=O with methaniminium (addition): calculated barriers against R (gas phase, no zero-point energy; relative to the pair in contact; lowest routes found; ±0.5 kcal/mol)

R = mercapto: C=[NH2+].O=C=NCS → C=[NH+]C(=O)NCS

| R | barrier (kcal/mol) | reaction energy (kcal/mol) |
|---|---|---|
| chloro | 23.2 | -3.9 |
| mercapto | 17.3 | -6.2 |
| chloromethyl | 22.9 | -4.3 |
| trifluoromethyl | 26.2 | -1.2 |
| fluoro | 19.9 | -7.0 |
| methyl | 16.1 | -7.1 |